Computed reactions, easiest found (electronic energies, gas phase; products apart; closed-shell steps only)

reaction, reaction energy, barrier (kcal/mol)
CC[C@@H](C)[C@H]([SiH3])CC >> C.CC/C=C(/[SiH3])CC  +16.3 ± 0.6  91.7 ± 2.1
CC1=NCC(N(C)O)C1=S >> C/N=C1\CN=C(C)C1=S.O  -23.9 ± 0.7  50.0 ± 0.7
CC1=NCC(N(C)O)C1=S >> C=NC1CN=C(C)C1=S.O  -21.6 ± 0.7  58.6 ± 0.7
CC1=NCC(N(C)O)C1=S >> CC1=C(S)C(N(C)O)C=N1  +6.5 ± 0.7  73.7 ± 0.7
O=C1S[C@@]12O[C@@H]2S >> O=C(S)C(=O)C=S  -31.4 ± 0.5  11.9 ± 0.5
O=C1S[C@@]12O[C@@H]2S >> O=C1OC(S)C1=S  -28.9 ± 0.5  16.7 ± 0.5
O=C1S[C@@]12O[C@@H]2S >> S=C1OC1S.[C-]#[O+]  -10.3 ± 0.5  19.0 ± 0.6
O=C1S[C@@]12O[C@@H]2S >> O=C=C(S)OC=S  -11.7 ± 0.5  21.9 ± 0.6
O=C1S[C@@]12O[C@@H]2S >> S=C1O[C@]12O[C@@H]2S  +16.6 ± 0.5  24.1 ± 0.5
CCCOC(NN)NCC >> CC/N=C/NN.CCCO  +8.0 ± 0.7  39.6 ± 0.7